Loss of chloride, calculated reaction energy and barrier (electronic energies, gas phase; relative to separate molecules; products in contact; closed-shell steps only)

reaction energy, barrier in kcal/mol
C=C(CCCCl)NCN | C=C1CCC[NH+]1CN.[Cl-] | 11.1 ± 0.6 | 37.4 ± 0.6
CCC(C)OCl.O=CC(O)CF | CCC(C)O.[Cl-].[O+]#CC(O)CF | 28.5 ± 2.2 | 42.0 ± 2.2
CN1C=CCCC1(Cl)CO | C[N+]1=CCCC/C1=C/O.[Cl-] | 23.1 ± 0.7 | 65.8 ± 0.7
CC(O)(Cl)N1CC1 | C=C(O)[NH+]1CC1.[Cl-] | 25.4 ± 0.5 | 75.5 ± 0.5
CN1C=CCCC1(Cl)CO | C[NH+]1C=CCC/C1=C\O.[Cl-] | 39.0 ± 0.7 | 77.5 ± 0.7